Computed reactions, easiest found (gas phase, electronic energies; reactants and products apart; machine-learned potential, ±0.7 kcal/mol)

# C#CCOC.O=C(F)C1=NN(S)S1
- COC=C=CC(O)(F)C1=NN(S)S1: energy change -10.6 kcal/mol; barrier 35.7 kcal/mol  (addition)
- COC/C(=C/F)C(=O)C1=NN(S)S1: energy change -27.9 kcal/mol; barrier 50.5 kcal/mol

* * *

# C=C=C(CO)C(=O)NC
- C=O.CC#CC(=O)NC: energy change 24.4 kcal/mol; barrier 48.2 kcal/mol  (loss of formaldehyde)
- C=C=C1COC1(O)NC: energy change 34.2 kcal/mol; barrier 54.0 kcal/mol
- CC#CCO.CN=C=O: energy change 22.9 kcal/mol; barrier 62.1 kcal/mol
- C=C=CCO.CN=C=O: energy change 24.5 kcal/mol; barrier 81.5 kcal/mol
- C=C=CC(=O)NC.C=O: energy change 23.4 kcal/mol; barrier 90.8 kcal/mol  (loss of formaldehyde)